Loss of ethane: 10 computed examples (gas phase, no zero-point energy; products apart; closed-shell steps only; from a machine-learned potential, ±3 kJ/mol)

(reaction energy; kJ/mol)
CC[Si@H](O)[Si@@H](C)N → CC.C[SiH](N)[SiH]=O: 163
C=CCC(O)(CC)CN → C=CCC(=O)CN.CC: 50
CCC(=O)C(OC)SCO → CC.COC1SCOC1=O: 8
BC(SCC)=C(C)C → C=C(C)C1=[S+][BH2-]1.CC: 61
CC[C@](C)(F)[Si@](C)(O)CC → C=[Si](O)C(C)(F)CC.CC: 231
CCC(O)N1CCCC1=O → CC.O=CN1CCCC1=O: 26
CC/C(O)=C(\C)[C@H]1C[C@H]1Cl → CC.CC(=C=O)[C@H]1C[C@H]1Cl: 77
BCCC([SiH3])C(=N)CC → BCCC([SiH3])C#N.CC: 33
CBB(C)C(C)(O)CC → CBB(C)C(C)=O.CC: 49
CCC/C=C(/C)[SiH](F)Cl → C=C/C(C)=[Si](/F)Cl.CC: 212